Calculated reactions (gas phase, electronic energies; reactants and products apart; closed-shell steps only; from a machine-learned potential)

C#CC[O:1][CH3:2].CP(C)[CH3:3]>>C#CC[OH:1].CP(C)[CH2:3][CH3:2]
broken O1-C2, C3-H4; formed O1-H4, C2-C3
ΔE = -8.5 ± 0.6 kcal/mol, barrier 97.3 ± 2.1 kcal/mol

---

CC#C[C:2]#[CH:1].CP(C)[CH3:3]>>CC#C[C:2](=[CH2:1])[CH2:3]P(C)C
broken C3-H4; formed C1-H4, C2-C3
ΔE = -34.8 ± 0.6 kcal/mol, barrier 83.5 ± 2.1 kcal/mol

---

C[P:3](C)[CH3:4].O=C[C:1]#[CH:2]>>C[P:3]1(C)=[C:1](C=O)[CH2:2][CH2:4]1
broken C4-H5; formed C1-P3, C2-C4, C2-H5
ΔE = -27.6 ± 0.6 kcal/mol, barrier 64.7 ± 0.6 kcal/mol

CP(C)[CH3:3].O=C[C:1]#[CH:2]>>CP(C)[CH2:3]/[CH:2]=[CH:1]\C=O
broken C3-H4; formed C1-H4, C2-C3
ΔE = -42.0 ± 0.6 kcal/mol, barrier 65.2 ± 0.6 kcal/mol

C(C=[O:2])#[CH:1].CP(C)[CH3:3]>>CP(C)[CH2:3][CH:1]=C=C[OH:2]
broken C3-H4; formed C1-C3, O2-H4
ΔE = -17.6 ± 0.6 kcal/mol, barrier 65.4 ± 0.6 kcal/mol

C#C[CH:1]=[O:2].CP(C)[CH3:3]>>C#C[CH:1]([OH:2])[CH2:3]P(C)C
broken C3-H4; formed C1-C3, O2-H4
ΔE = -14.9 ± 0.6 kcal/mol, barrier 78.3 ± 0.6 kcal/mol